Loss of methanol, calculated (gas phase, no zero-point energy; products apart; closed-shell steps only; from a machine-learned potential, ±0.6 kcal/mol)

(reaction energy; kcal/mol)
CCC(O)(O)C(=N)OC | CCC(O)(O)C#N.CO | +17.8
CC=C=C(Br)C(=O)OC | CC#CC(Br)=C=O.CO | +42.5
C=CONC(O)OC | C=CONC=O.CO | +6.4
C=C(O)C(Br)(CC)NOC | C=C1OC1(Br)NCC.CO | +8.3
CC[C@@]1(C)CC=N[C@H]1OC | CCC1(C)C=CN=C1.CO | +18.7
CCC1(OC)PNCS1 | CCC1=PNCS1.CO | +10.7